Addition, calculated barrier (electronic energies, gas phase; relative to the pair in contact; machine-learned potential, ±0.8 kcal/mol)

(barrier; kcal/mol)
FCc1ccc(Cl)cc1.[CH2-]C#N → N#CCC1C=C(Cl)[CH-]C=C1CF: 14.5
N#CCCF.O=P([O-])(O)O → N=C(CCF)OP(=O)([O-])O: 20.4
FCc1ccc(F)cc1.[CH2-]C#N → N#CCC1(CF)C=C[C-](F)C=C1: 17.4
C=CCF.C=[O+]C → C[OH+]CC/C=C\F: 7.1